Loss of methylamine: 6 computed examples (gas phase, electronic energies; products apart; closed-shell steps only; from a machine-learned potential, ±3 kJ/mol)

barrier, reaction energy in kJ/mol
- CNN1CC(=O)C(C)C1 → CC1CN=CC1=O.CN: 232, -40
- C=C1[C@@H](NC)C[C@@H]1[C@@H](C)Br → C=C1C=C[C@@H]1[C@@H](C)Br.CN: 285, 92
- CN[C@@H]1C[C@H](C)CO1 → CC1C=COC1.CN: 285, 95
- CNCC1=CC(C)C1=O → C=C1C=C(C)C1=O.CN: 295, 66
- CCC(C)(CS)NC → C/C=C(\C)CS.CN: 296, 74
- CN(C)/C=C/C(=O)CN → CN.CN(C)C=C=C=O: 455, 152